[R]CC(=O)O with hydrogen fluoride: computed barriers against R (electronic energies, gas phase; reactants and products apart; lowest routes found; from a machine-learned potential, ±2 kJ/mol)

R = oxiranyl: F.O=C(O)CC1CO1 → O.O=C(F)CC1CO1

| R | barrier relative to R = H (kJ/mol) | reaction energy (kJ/mol) |
|---|---|---|
| tert-butyl | -6 | 22 |
| amino | -5 | 25 |
| isopropyl | -3 | 23 |
| isopropenyl | -2 | 24 |
| mercapto | -1 | 27 |
| H | 0 | 24 |
| vinyl | 0 | 24 |
| allyl | 1 | 24 |
| chloromethyl | 1 | 27 |
| cyclopropyl | 1 | 23 |
| oxiranyl | 3 | 26 |
| dimethylamino | 3 | 31 |
| aminomethyl | 3 | 24 |
| dimethylphosphino | 4 | 25 |
| trifluoromethyl | 5 | 29 |
| 2-furyl | 6 | 25 |
| hydroxy | 10 | 30 |
| acetoxy | 11 | 27 |
| methoxycarbonyl | 13 | 31 |
| carboxy | 14 | 31 |
| 4-(trifluoromethyl)phenyl | 17 | 26 |
(R = H: 160 kJ/mol)